Easiest calculated reactions found for O=C/C=C/C1CO1, by partner (electronic energies, gas phase; relative to separate molecules)

- formonitrile oxide → O=C[C@H]1C=NO[C@@H]1[C@H]1CO1 (barrier 11.5 ± 0.7 kcal/mol, reaction energy -39.6 ± 0.7 kcal/mol)
- phosphaethene → C1=C[C@H]([C@H]2CO2)CPO1 (barrier 12.3 ± 0.6 kcal/mol, reaction energy -44.5 ± 0.6 kcal/mol)
- hydroxylamine → O/C=C\[C@H](NO)[C@@H]1CO1 (barrier 15.5 ± 0.6 kcal/mol, reaction energy -12.6 ± 0.6 kcal/mol)
- formic acid → O=CO[C@H](O)/C=C/[C@H]1CO1 (barrier 16.8 ± 0.4 kcal/mol, reaction energy -6.0 ± 0.4 kcal/mol)
- 1,3-butadiene → O=C[C@H]1CC=CC[C@@H]1[C@H]1CO1 (barrier 18.9 ± 0.4 kcal/mol, reaction energy -40.8 ± 0.4 kcal/mol)
- methyl vinyl ether → CO[C@H]1C[C@@H]([C@@H]2CO2)C=CO1 (barrier 19.0 ± 0.4 kcal/mol, reaction energy -30.1 ± 0.4 kcal/mol)
- vinyl alcohol → O[C@H]1C[C@@H]([C@@H]2CO2)C=CO1 (barrier 22.0 ± 0.4 kcal/mol, reaction energy -30.8 ± 0.4 kcal/mol)
- ammonia → N[C@H](/C=C\O)[C@H]1CO1 (barrier 22.1 ± 0.6 kcal/mol, reaction energy -8.3 ± 0.6 kcal/mol)
- hydrogen fluoride → O/C=C\[C@H](F)[C@H]1CO1 (barrier 22.2 ± 0.6 kcal/mol, reaction energy -2.5 ± 0.6 kcal/mol)
- hydrogen chloride → O[C@H](Cl)/C=C/[C@@H]1CO1 (barrier 23.9 ± 0.6 kcal/mol, reaction energy -6.8 ± 0.6 kcal/mol)
- pyridine → O=C[C@H]1[C@H]2C=C[C@H](N=C2)[C@@H]1[C@@H]1CO1 (barrier 27.1 ± 1.0 kcal/mol, reaction energy -1.9 ± 0.9 kcal/mol)
- silane → [SiH3]OC/C=C/C1CO1 (barrier 38.3 ± 0.6 kcal/mol, reaction energy -36.5 ± 0.6 kcal/mol)
- trimethylamine → CN(C)C[C@H](/C=C\O)[C@@H]1CO1 (barrier 41.3 ± 0.8 kcal/mol, reaction energy -16.1 ± 0.8 kcal/mol)
- hydrogen cyanide → N=CC(C=O)/C=C1/CO1 (barrier 45.4 ± 0.6 kcal/mol, reaction energy 2.8 ± 0.6 kcal/mol)